Calculated relative energies of isomers, kJ/mol (gas phase, no zero-point energy; best shapes found)

C/C=C/C(=O)CC(C)=O  0
C/C(O)=C/C(=O)C1CC1  11 ± 2
C=CCC(=O)CC(C)=O  22 ± 2
CC(=O)/C=C(\O)C1CC1  25 ± 2
CC(=O)CC(=O)C1CC1  30 ± 2
C/C(O)=C\C(=O)C1CC1  56 ± 2
C=C(O)CC(=O)C1CC1  71 ± 2
CC(=O)CC(O)=C1CC1  125 ± 2
CC1(O)CC(=C2CC2)O1  185 ± 2

---

C/C=C/C(=O)c1ccc(F)cc1  0
C=C(C)C(=O)c1ccc(F)cc1  3 ± 4
C=CCC(=O)c1ccc(F)cc1  16 ± 4
O=C(c1ccc(F)cc1)C1CC1  27 ± 4
OC(=C1CC1)c1ccc(F)cc1  120 ± 4

---

CNC(S)(C=O)CS  0
CN[C@]1(CS)S[C@@H]1O  3 ± 2
C[NH2+]C([S-])(C=O)CS  38 ± 2

---

C=C(S)C(=O)OCCP  0
CC(=S)C(=O)OCCP  2 ± 3
C=C(S)C1OCCPO1  5 ± 3
C=C1SC1(O)OCCP  139 ± 3
OC1(OCCP)CC1=S  202 ± 3

---

C[C@H]1CC(=O)S[C@@H]1C  0
CC1CCSC(=O)C1  20 ± 2
C[C@H]1CC(=O)[C@@H](S)C1  45 ± 2
CC1C=C(O)SCC1  84 ± 2
C=CC(C)CC(=O)S  98 ± 2
C=CC(C)CC(O)=S  106 ± 2
CC(CC=O)CC=S  141 ± 2
CC(C=C=O)CCS  142 ± 2

---

C=C(C)C(=O)C1CC1  0
C=CCC(=O)C1CC1  17 ± 1
O=C(C1CC1)C1CC1  26 ± 1
C1=C(C2CC2)OCC1  27 ± 1
C=C/C=C(\O)C1CC1  48 ± 1
C1CC1[C@]12CC[C@H]1O2  147 ± 1

---

CC(C)O/N=C\O  0
CC(C)O/C=N\O  36 ± 2
CC(C)O/C=[NH+]\[O-]  86 ± 2

---

CCO[C@H]1CC[C@H](O)NC1  0
CCOC(CC)C/N=C/O  26 ± 3
CCOC(CN)CCC=O  42 ± 3

---

C/C=C/C(=O)B(O)O  0
C=C(C)C(=O)B(O)O  1 ± 2
OB(O)C1=CCCO1  7 ± 2
C=C/C=C(\O)B(O)O  21 ± 2
O=C(B(O)O)C1CC1  35 ± 2
OB(O)C(O)=C1CC1  107 ± 2

---

CC#CC(=O)N/N=C/C  0
CC#CC(=O)/N=N/CC  69 ± 3
CC#C/C(O)=N/N1CC1  115 ± 3
C=C=C=C(O)/N=N/CC  124 ± 3